Isomers by computed energy, kcal/mol (gas phase, electronic energies; best shapes found; from a machine-learned potential)

isomer,energy
O=CCC(=O)NCC(=O)O,0.0
O=C(O)CNC(=O)/C=C/O,4.4 ± 0.7
O=C/C=C(/O)NCC(=O)O,9.0 ± 0.7

isomer,energy
CNC(=O)CCO,0.0
C/N=C(/O)CCO,16.3 ± 0.5
CN/C(O)=C\CO,27.3 ± 0.5
CNC1(O)CCO1,29.6 ± 0.5

isomer,energy
NCCNC(=O)CN,0.0
NCC/N=C(/O)CN,15.5 ± 0.6
N/C=C(/O)NCCN,25.7 ± 0.6
N/C=C(/[O-])[NH2+]CCN,38.2 ± 0.6

isomer,energy
N=C(C(=O)Cl)/C(S)=C/N,0.0
N=C(C(=[OH+])Cl)/C([S-])=C\N,45.9 ± 2.1
N=C1[C@](O)(Cl)[C@@]12S[C@@H]2N,52.7 ± 0.6